Calculated reactions (gas phase, no zero-point energy; relative to the pair in contact; products in contact; from a machine-learned potential, ±3 kJ/mol)

reactant: [CH2:3]=[NH2+:4].c1c[cH:2]cc[cH:1]1
product: C1=C[C@@H:2]2C=C[C@H:1]1[NH2+:4][CH2:3]2
bonds: formed C1–N4, C2–C3
barrier: 85 kJ/mol
reaction energy: +26 kJ/mol

reactant: [NH2+]=[CH2:3].c1c[cH:2]cc[cH:1]1
product: [NH2+]=[CH:3][CH:2]1C=C[CH2:1]C=C1
bonds: broken C3–H4; formed C1–H4, C2–C3
barrier: 192 kJ/mol
reaction energy: +31 kJ/mol

reactant: [CH2:3]=[NH2+:4].c1c[cH:1]c[cH:2]c1
product: C1=C[CH:1]([CH2:3][NH3+:4])C=[C:2]=C1
bonds: broken C2–H5; formed C1–C3, H5–N4
barrier: 363 kJ/mol
reaction energy: +228 kJ/mol

reactant: C[O-:2].N#Cc1cc[cH:1]cc1
product: C[OH:2].N#Cc1cc[c-:1]cc1
bonds: broken C1–H3; formed H3–O2
barrier: 18 kJ/mol
reaction energy: +15 kJ/mol

reactant: C[O-:2].N#Cc1ccc[cH:1]c1
product: C[OH:2].N#Cc1ccc[c-:1]c1
bonds: broken C1–H3; formed H3–O2
barrier: 19 kJ/mol
reaction energy: +16 kJ/mol

reactant: C[O-:2].N#C[c:1]1ccccc1
product: C[O:2][C:1]1(C#N)C=C[CH-]C=C1
bonds: formed C1–O2
barrier: 44 kJ/mol
reaction energy: +28 kJ/mol

reactant: C[O-:2].FC(F)(F)c1cc[cH:1]cc1
product: C[OH:2].FC(F)(F)c1cc[c-:1]cc1
bonds: broken C1–H3; formed H3–O2
barrier: 21 kJ/mol
reaction energy: +20 kJ/mol

reactant: C[O-:2].FC(F)(F)c1ccc[cH:1]c1
product: C[OH:2].FC(F)(F)c1ccc[c-:1]c1
bonds: broken C1–H3; formed H3–O2
barrier: 26 kJ/mol
reaction energy: +23 kJ/mol

reactant: Brc1cccc[cH:1]1.C[O-:2]
product: Brc1cccc[c-:1]1.C[OH:2]
bonds: broken C1–H3; formed H3–O2
barrier: 9 kJ/mol
reaction energy: 0 kJ/mol

reactant: Brc1ccc[cH:1]c1.C[O-:2]
product: Brc1ccc[c-:1]c1.C[OH:2]
bonds: broken C1–H3; formed H3–O2
barrier: 16 kJ/mol
reaction energy: +13 kJ/mol

reactant: Brc1cc[cH:1]cc1.C[O-:2]
product: Brc1cc[c-:1]cc1.C[OH:2]
bonds: broken C1–H3; formed H3–O2
barrier: 21 kJ/mol
reaction energy: +19 kJ/mol

reactant: Brc1cc[cH:1]cc1.C[O-:2]
product: C[O:2][CH:1]1C=C[C-](Br)C=C1
bonds: formed C1–O2
barrier: 33 kJ/mol
reaction energy: +15 kJ/mol